Isomers by computed energy, kcal/mol (electronic energies, gas phase; best shapes found; from a machine-learned potential, ±0.5 kcal/mol)

| isomer | energy |
|---|---|
| NCC(=O)CCO | 0 |
| NC/C(O)=C/CO | 10 |
| N/C=C(/O)CCO | 12 |
| NCC1(O)CCO1 | 14 |
| NC/C(O)=C\CO | 15 |
| OCCC1(O)CN1 | 24 |